Loss of nitrogen, calculated barrier and reaction energy (gas phase, no zero-point energy; products apart; machine-learned potential)

barrier, reaction energy in kJ/mol
N=NC(=S)CON | N#N.NOC[C]S | 73 ± 2 | -40 ± 2
C/N=N\CN(CF)C(=O)F | CCN(CF)C(=O)F.N#N | 195 ± 9 | -271 ± 3
C/C=N/C(N=N)=C1/CC1C | CCN=C=C1CC1C.N#N | 77 ± 3 | -181 ± 3
CC#CC(C)(Cl)N=N | CC=C=C(C)Cl.N#N | 39 ± 2 | -230 ± 2